Calculated relative energies of isomers, eV (gas phase, electronic energies; best shapes found)

CC=C=C(N=C=O)C(C)(C)C < CC#C/C(=N\C=O)C(C)(C)C < CC1=C=C(C(C)(C)C)NC1=O < CC#CC1(/N=C\O)CC1(C)C
0.00, 0.53 ± 0.03, 1.19 ± 0.09, 1.19 ± 0.03

NCCC=C=CC=P < NCCC#C/C=C\P < NCC=C=C=CCP
0.00, 0.01 ± 0.02, 0.49 ± 0.02

C/C=N/O/C=N/C < C=CNO/C=N/C < C=C[N-]O/C=[NH+]/C
0.00, 0.51 ± 0.02, 1.39 ± 0.02

Cc1cssc1=N < CC1=CSSN=C1 < CC1(C=S)NC1=S
0.00, 0.78 ± 0.02, 1.92 ± 0.02

C/C(=C\C=O)CBr < C=C(C)/C(Br)=C/O < CC(=C=CO)CBr
0.00, 0.21 ± 0.02, 1.01 ± 0.02

N[C@@H]1CC[C@H](C(=O)O)O1 < O=C(O)C1CCCNO1 < OC(O)=C1CCCNO1 < O=NCCCC=C(O)O
0.00, 1.63 ± 0.03, 2.83 ± 0.03, 3.18 ± 0.03